[R]CC=N (loss of ethane): computed barriers against R (gas phase, electronic energies; products apart; closed-shell steps only; lowest routes found; machine-learned potential)

R = methyl: CCC=N → C#N.CC

barrier, reaction energy (kJ/mol)
- 4-cyanophenyl  409 ± 4  32 ± 3
- benzyl  429 ± 3  36 ± 3
- cyano  405 ± 2  21 ± 1
- difluoromethyl  426 ± 2  26 ± 2
- methylthio  430 ± 1  41 ± 2
- dimethylphosphino  421 ± 2  35 ± 2
- hydroxymethyl  442 ± 2  48 ± 2
- 4-fluorophenyl  411 ± 3  34 ± 3
- bromo  372 ± 2  33 ± 1
- 2-thienyl  410 ± 3  32 ± 2
- tert-butyl  428 ± 2  31 ± 2
- oxiranyl  422 ± 2  32 ± 2
- fluoro  367 ± 1  38 ± 1
- vinyl  179 ± 2  32 ± 2
- formyl  412 ± 2  28 ± 1
- trimethylsilyl  419 ± 2  35 ± 2
- isopropyl  425 ± 2  34 ± 2
- methoxycarbonyl  401 ± 2  29 ± 2
- aminomethyl  433 ± 2  41 ± 2
- trifluoromethyl  424 ± 2  22 ± 2
- 4-methoxyphenyl  411 ± 4  36 ± 3
- methyl  428 ± 1  36 ± 1
- 2-furyl  408 ± 3  29 ± 2
- 2-oxopropyl  423 ± 2  43 ± 2
- cyclopropyl  426 ± 2  35 ± 2
- hydroxy  360 ± 1  54 ± 1
- 2-hydroxyethyl  435 ± 2  44 ± 2
- chloromethyl  431 ± 2  34 ± 2
- ethyl  426 ± 2  34 ± 1
- phenoxy  355 ± 3  38 ± 3
- fluoromethyl  432 ± 1  33 ± 2
- trifluoromethoxy  438 ± 2  32 ± 2